Computed reactions and barriers (electronic energies, gas phase; products apart; closed-shell steps only; from a machine-learned potential)

CC[C:1](C)([NH:2][NH2:3])[C:4](C)=O → CC[C:1](C)=[NH:2].C[C:4](=O)[NH2:3] (fragmentation): broken C1-C4, N2-N3; formed N3-C4; activation energy 60.9 ± 0.6 kcal/mol; ΔE -22.9 ± 0.6 kcal/mol

CC(=O)[C:2](C)([CH2:1]C)[NH:3]N → CC(=O)/[C:2](C)=[CH:1]/C.N[NH2:3] (fragmentation): broken C1-H4, C2-N3; formed N3-H4; activation energy 67.2 ± 2.1 kcal/mol; ΔE 18.8 ± 0.6 kcal/mol

CCC(C)(NN)C([CH3:1])=[O:2] → CCC(C)(NN)C(=[CH2:1])[OH:2] ([1,3] hydrogen shift): broken C1-H3; formed O2-H3; activation energy 69.5 ± 0.6 kcal/mol; ΔE 10.4 ± 0.6 kcal/mol

CC[C:1](C)([NH:2]N)[C:3](=O)[CH3:4] → CC/[C:1](C)=[N:2]\N.[CH4:4].[O+]#[C-:3] (fragmentation): broken C1-C3, N2-H5, C3-C4; formed C4-H5; activation energy 78.0 ± 0.6 kcal/mol; ΔE 14.3 ± 0.6 kcal/mol

CC[C:1](C)([NH:2]N)[C:3]([CH3:4])=[O:5] → CC/[C:1](C)=[N:2]\N.[CH:3](=[CH2:4])[OH:5] (fragmentation): broken C1-C3, N2-H6, C4-H7; formed C3-H7, O5-H6; activation energy 81.5 ± 0.6 kcal/mol; ΔE 26.1 ± 0.6 kcal/mol

CC[C:1](C(C)=O)([CH3:2])[NH:3]N → CC/[C:1](C(C)=O)=[N:3]/N.[CH4:2] (loss of methane): broken C1-C2, N3-H4; formed C2-H4; activation energy 103.0 ± 0.6 kcal/mol; ΔE 7.4 ± 0.6 kcal/mol

---

C[P:1]1[CH2:2][CH2:3][C:4]1=O → C[P:1]=[C:4]=O.[CH2:2]=[CH2:3] (retro-[2+2] cycloaddition): broken P1-C2, C3-C4; activation energy 47.1 ± 0.5 kcal/mol; ΔE 25.1 ± 0.4 kcal/mol

C[P:1]1[CH2:2][CH2:3][C:4]1=O → C[P:1]=[CH2:2].O=[C:4]=[CH2:3] (retro-[2+2] cycloaddition): broken P1-C4, C2-C3; activation energy 53.1 ± 0.4 kcal/mol; ΔE 32.8 ± 0.4 kcal/mol

O=[C:3]1CC[P:2]1[CH3:1] → O=[CH:3]CC[P:2]=[CH2:1] (rearrangement): broken C1-H4, P2-C3; formed C3-H4; activation energy 65.9 ± 0.5 kcal/mol; ΔE 12.5 ± 0.4 kcal/mol

C[P:1]1C[CH2:2][C:3]1=O → C[PH:1]C[CH:2]=[C:3]=O (rearrangement): broken P1-C3, C2-H4; formed P1-H4; activation energy 66.5 ± 0.4 kcal/mol; ΔE 10.2 ± 0.4 kcal/mol

CP1C[CH2:1]C1=[O:2] → CP1C[CH:1]=C1[OH:2] ([1,3] hydrogen shift): broken C1-H3; formed O2-H3; activation energy 76.7 ± 0.4 kcal/mol; ΔE 11.3 ± 0.4 kcal/mol